Addition, calculated (gas phase, no zero-point energy; relative to separate molecules; closed-shell steps only; from a machine-learned potential, ±0.8 kcal/mol)

barrier in kcal/mol
C=CO[SiH3].CC1C=C(S)C1>>CC1=CC(S)(CCO[SiH3])C1  38
OC#CC=S.OCCN=C=S>>O=C=C(C=S)/C(S)=N\CCO  13
CC(=C=N)CBr.O/C=C\P>>CC(CBr)C(=N)O/C=C\P  32
CC1=NCO[C]1.N=C=C=CC=O>>CC1=NCOC1/C(C#N)=C\C=O  -1
C/C(Br)=C1/NP1.C/C=C/C(=O)O>>C/C=C/C(O)(O)C(C)(Br)C1=NP1  26
C#CSCC.C=C=Cc1nc[nH]n1>>CCS/C=C/CC#Cc1nc[nH]n1  31
C/C(Br)=C1/NP1.C/C=C/C(=O)O>>CC[C@H](C(=O)O)[C@](C)(Br)C1=NP1  31
CC(C)(F)CS.S=c1ocno1>>CC(C)(F)CSC1(S)OC=NO1  31
Cl[C@H]1CS[C@@H]1Br.N=CC#CCS>>NC=C=C(CS)[C@]1(Cl)CS[C@@H]1Br  57
C=C(F)CC=O.NC1=C(Cl)OC1>>C=C(F)CC(=O)[C@]1(N)CO[C@H]1Cl  40